Calculated start, saddle point and product (electronic energies, gas phase; machine-learned potential, ±0.09 eV)

CC1(O)ONC(=O)C1=S → C/C(O)=C(/[S-])C(=O)[NH+]=O (ring opening)

14
reactant, positions in Å
C -0.7 1.4 -0.4
C 0.2 0.2 -0.7
O 0.8 0.4 -1.9
O -0.6 -1.0 -0.8
N -0.7 -1.6 0.5
C 0.2 -1.1 1.4
O 0.3 -1.3 2.5
C 1.0 -0.1 0.5
S 2.5 0.5 0.9
H -1.4 1.5 -1.3
H -0.1 2.3 -0.3
H -1.3 1.2 0.5
H 1.5 -0.3 -2.0
H -1.6 -1.9 0.8

14
transition state, 1.29 eV above the reactant
C -0.9 1.2 -0.5
C 0.4 0.5 -0.7
O 1.1 0.9 -1.7
O -0.8 -1.5 -0.7
N -0.8 -1.5 0.6
C 0.3 -1.0 1.3
O 0.4 -1.1 2.5
C 1.1 -0.1 0.4
S 2.7 -0.1 0.5
H -1.5 1.2 -1.5
H -0.7 2.3 -0.3
H -1.6 0.8 0.2
H 2.0 0.6 -1.6
H -1.6 -1.9 1.1

14
product, 0.94 eV relative to the reactant
C -0.9 1.2 -0.6
C 0.5 0.8 -0.6
O 1.3 1.5 -1.4
O -1.1 -1.8 -0.6
N -0.8 -1.7 0.7
C 0.2 -0.9 1.2
O 0.3 -0.9 2.4
C 1.0 -0.2 0.3
S 2.7 -0.5 0.3
H -1.3 0.9 -1.6
H -1.0 2.3 -0.6
H -1.5 0.8 0.2
H 2.2 1.1 -1.3
H -1.4 -2.3 1.3

Bond lengths, start to saddle to product (Å; atoms in order): C2–O4 1.46, 2.28, 3.06